Substituent effects on [R]C=C with hydrogen fluoride (addition), calculated (electronic energies, gas phase; relative to separate molecules; lowest routes found)

R = benzyl: C=CCc1ccccc1.F → CC(F)Cc1ccccc1

barrier, eV
C=CP(C)C.F → CC(F)P(C)C: 1.78 ± 0.02
C=CCC.F → CCC(C)F: 1.82 ± 0.02
C=Cc1ccc(N)cc1.F → CC(F)c1ccc(N)cc1: 1.86 ± 0.03
C=CCc1ccccc1.F → CC(F)Cc1ccccc1: 1.88 ± 0.03
C=CS.F → CC(F)S: 1.90 ± 0.01
C=CF.F → CC(F)F: 1.94 ± 0.01
C=CC(N)=O.F → CC(F)C(N)=O: 1.96 ± 0.02
C=CCF.F → CC(F)CF: 2.01 ± 0.02
C=Cc1ccc(C(F)(F)F)cc1.F → CC(F)c1ccc(C(F)(F)F)cc1: 2.05 ± 0.04
C=C.F → CCF: 2.06 ± 0.01
C=Cc1ccncc1.F → CC(F)c1ccncc1: 2.09 ± 0.03
C=CC#CC.F → CC#CC(C)F: 2.11 ± 0.02
C=CCl.F → CC(F)Cl: 2.14 ± 0.01